Loss of ethane, calculated barrier and reaction energy (gas phase, no zero-point energy; products apart; closed-shell steps only; machine-learned potential)

(barrier, reaction energy; kcal/mol)
- CCP(CC)/C(C)=N\O → CC.CC/P=C(/C)N=O: 64.9 ± 0.6, +37.5 ± 2.1
- CCP(CC)/C(C)=N\O → CC.CC/P=C(\C)N=O: 65.8 ± 0.6, +37.4 ± 0.6
- CCS/C(C)=C(/OC)C(O)Cl → CC.CO/C(C(C)=S)=C(\O)Cl: 73.4 ± 0.8, +19.5 ± 0.8
- C=CC(F)(/C=N\O)CC → C=C/C(F)=C\N=O.CC: 75.0 ± 0.6, +28.1 ± 0.6
- CC/C(=N/O)C(C)CC → C/C=C(\CC)N=O.CC: 75.4 ± 0.6, +33.1 ± 0.6
- CCC(O)=C=C(CF)NC → CC.CNC(=C=C=O)CF: 89.2 ± 0.7, +2.8 ± 0.7
- CC[C@@H](O)[C@H](C)C#CF → CC.CC(C#CF)C=O: 89.6 ± 0.6, +15.6 ± 0.6
- CCC(O)=C=C(CF)NC → CC.CN/C(C#CO)=C\F: 94.3 ± 0.7, +36.6 ± 0.7
- CCC/C(CN)=C(/O)CC → CC.CCCC(=C=O)CN: 97.0 ± 0.7, +21.9 ± 0.7
- C=C(CC)C(C)F → C#CC(C)F.CC: 114.8 ± 0.5, +39.1 ± 0.5